[R]c1ccccn1 with ozone ([3+2] cycloaddition): calculated barriers against R (electronic energies, gas phase; relative to separate molecules; lowest routes found; ±0.8 kcal/mol)

R = 2-hydroxyethyl: O=[O+][O-].OCCc1ccccn1 → OCC[C@@]12N=CC=C[C@@H]1OOO2

| R | barrier (kcal/mol) | reaction energy (kcal/mol) |
|---|---|---|
| silyl | 12 | -24 |
| chloromethyl | 12 | -26 |
| methoxymethyl | 13 | -25 |
| isopropenyl | 13 | -22 |
| H | 13 | -24 |
| vinyl | 13 | -21 |
| carbamoyl | 14 | -20 |
| hydroxy | 14 | -24 |
| formyl | 14 | -20 |
| 2-hydroxyethyl | 15 | -25 |
| trifluoromethoxy | 15 | -24 |
| methylsulfinyl | 16 | -23 |